Easiest reactions found, calculated (gas phase, electronic energies; reactants and products apart; closed-shell steps only)

reaction, barrier, reaction energy (kcal/mol)
C=CC(CC)COC>>C/C=C/COC.C=C,60.0 ± 0.3,25.2 ± 0.3
C=CC(CC)COC>>C/C=C\COC.C=C,60.8 ± 0.4,26.7 ± 0.3
C=CC(CC)COC>>COC[C@H]1[C@H](C)[C@@H]1C,83.3 ± 2.0,4.7 ± 0.3
C=CC(CC)COC>>C=CC(C)CC.C=O,88.9 ± 2.0,8.6 ± 0.3
C=CC(CC)COC>>C=CC(CO)C(C)C,114.1 ± 2.0,-11.0 ± 0.3
O=NOCC(F)F>>N=O.O=CC(F)F,43.6 ± 0.5,17.3 ± 2.1
O=NOCC(F)F>>C=O.O=NC(F)F,63.2 ± 0.5,18.6 ± 0.5
O=NOCC(F)F>>F.O=NO/C=C/F,72.2 ± 0.5,23.0 ± 0.5
O=NOCC(F)F>>C=C(F)F.O=NO,75.5 ± 0.5,17.9 ± 0.5
O=NOCC(F)F>>O=NC(F)(F)CO,84.4 ± 0.5,-3.9 ± 0.5
O=NOCC(F)F>>O=NOC(F)CF,84.5 ± 0.5,1.5 ± 0.5
O=NOCC(F)F>>FC1CO1.O=NF,85.0 ± 0.5,35.8 ± 0.5
C=CC1=C(CC)C1=S>>CCC1=C2SCC=C12,40.6 ± 0.6,25.5 ± 0.6
C=CC1=C(CC)C1=S>>C/C=C1\C(=S)\C1=C\C,52.0 ± 0.6,13.4 ± 0.6
C=CC1=C(CC)C1=S>>C=CC1=C(S)C/1=C\C,59.5 ± 0.6,18.5 ± 0.6
C=CC1=C(CC)C1=S>>C=C=C1C(S)=C1CC,64.3 ± 0.6,34.6 ± 0.6
C=CC1=C(CC)C1=S>>C/C=C1/C(=S)C12CC2,66.4 ± 2.1,23.3 ± 0.6
C=CC1=C(CC)C1=S>>C/C=C1\C(=S)\C1=C/C,73.6 ± 0.6,13.2 ± 0.6
C=CC1=C(CC)C1=S>>C=CC1=C(S)C12CC2,79.4 ± 0.6,32.8 ± 0.6
C=CC1=C(CC)C1=S>>C=CC1=C(SC)C1=C,81.6 ± 2.1,18.1 ± 0.6
C=CC1=C(CC)C1=S>>S=C1C2=C1CCCC2,101.6 ± 0.6,-3.9 ± 0.6
C/N=C1/[C@H](F)NC[C@@H]1C>>C/N=C1/C=NCC1C.F,38.6 ± 0.6,8.0 ± 0.6
CN1OC1=O.NN/C(F)=C\S>>CN1O[C@@]1(O)[C@H](S)/C(F)=N/N,18.0 ± 0.8,-25.1 ± 0.8
C=C(C)C(C)(F)P>>C=C(C)C(C)=P.F,52.0 ± 0.5,7.2 ± 0.5
C=C(C)C(C)(F)P>>CC1(C)PC1(C)F,52.3 ± 0.5,-2.7 ± 0.5
C=C(C)C(C)(F)P>>C=C(C)C(=C)P.F,58.8 ± 0.5,11.1 ± 0.5